Isomers by computed energy, kcal/mol (gas phase, electronic energies; best shapes found; ±0.6 kcal/mol)

isomer,energy
NC1CSC(F)=CO1,0.0
N=C[C@@H]1S[C@@]1(F)CO,6.4
N/C=C/S/C(F)=C\O,11.2
NC/C=[S+]\C(F)=C/[O-],41.0

isomer,energy
CN1COC(N)C=CC1=O,0.0
CN(C=O)/C(O)=C\CC=N,10.1
CN1CO[C@@H]2N[C@@H]2C=C1O,35.1
CN1COC(N)C=C=C1O,47.0
CN(CO)C(O)=C=C=CN,54.1
CN1CO[C@@H]2C=[C-][C@@]1(O)[NH2+]2,71.8

isomer,energy
C/C=C1/C(O)=CN=C1C,0.0
C=CC1=C(C)N=CC1O,6.2
C=C1N=CC(O)/C1=C/C,7.5
C=NC(=C)/C(C=O)=C\C,18.0

isomer,energy
C=C(C#N)CC(C)=O,0.0
C=C(C)OC(=C)C#N,20.7
C=C=C=NCC(C)=O,45.9

isomer,energy
CN/C=C(/Cl)C#N,0.0
C/N=C/C(Cl)C#N,3.7
C/N=C/C1(Cl)C=N1,38.2

isomer,energy
CCC(C)(S)NS,0.0
CCC(C)(S)[NH2+][S-],8.9
CCC(C)([S-])[NH2+]S,24.9